Loss of methanol, calculated reaction energy (gas phase, electronic energies; products apart; closed-shell steps only; from a machine-learned potential, ±3 kJ/mol)

(reaction energy; kJ/mol)
CO/C(C)=C(/N)SN>>C=C=C(N)SN.CO  131
COC(C)CC(=N)CO>>C=CCC(=N)CO.CO  80
COC(N)/N=C(\C)C(C)C>>CO.C[C-]([N+]#CN)C(C)C  164
COC(N)/N=C(\C)C(C)C>>C/C(=N\C=N)C(C)C.CO  66
COP1CCCC(C)(F)S1>>CC1(F)CCC=PS1.CO  154
COC(CN=O)NP>>CO.O=NC/C=N/P  84